Easiest calculated reactions found for FC(F)(F)OCCCl, by partner (gas phase, no zero-point energy; relative to separate molecules; products apart, ions in contact; closed-shell steps only; ±0.8 kcal/mol)

| partner | products | barrier (kcal/mol) | reaction energy (kcal/mol) |
|---|---|---|---|
| methanol | COCCOC(F)(F)F.Cl | 56.0 | 1.4 |
| boron trifluoride | CC(F)Cl.FB(F)OC(F)(F)F | 51.0 | 12.7 |
| hydrogen fluoride | Cl.FCCOC(F)(F)F | 61.0 | 6.1 |
| cyclopentadiene | FC(F)(F)OC[C@@H](Cl)[C@@H]1C=CCC1 | 51.2 | -21.4 |
| nitrone | C=[N+](C)OCCCl.[O-]C(F)(F)F | 38.1 | 20.0 |
| N,N-dimethylvinylamine | CN(C)C(CCCCl)OC(F)(F)F | 38.0 | -27.3 |